Isomers, calculated energies in eV (gas phase, no zero-point energy; best shapes found; from a machine-learned potential, ±0.02 eV)

C/N=C1/CSC(=O)C1  0.00
CN1C=C1CC(=O)S  3.26
CN1C=C1CC(O)=S  3.28
CN1C=C1/C=C(/O)S  3.60